Computed activation energies (gas phase, no zero-point energy; closed-shell steps only; from a machine-learned potential)

reactant: O=C(O)[C@@H](Cl)[CH2:1][C@H:2]1C[O:3]1
product: O=C(O)C(Cl)/[CH:1]=[CH:2]/C[OH:3]
bonds: broken C1-H4, C2-O3; formed O3-H4
barrier: 62.7 ± 0.6 kcal/mol

reactant: O=C(O)[C@H:2]([CH2:1][C@H]1CO1)[Cl:3]
product: O=C(O)/[CH:2]=[CH:1]/C1CO1.[ClH:3]
bonds: broken C1-H4, C2-Cl3; formed Cl3-H4
barrier: 63.0 ± 0.6 kcal/mol

reactant: O=C(O)[C@H](Cl)C[C@@H:1]1[CH2:2][O:3]1
product: O=C(O)C(Cl)C[CH2:1][CH:2]=[O:3]
bonds: broken C1-O3, C2-H4; formed C1-H4
barrier: 64.8 ± 2.1 kcal/mol

reactant: OC([C@@H:1](Cl)C[C@H]1CO1)=[O:2]
product: OC(=[C:1](Cl)CC1CO1)[OH:2]
bonds: broken C1-H3; formed O2-H3
barrier: 76.6 ± 0.6 kcal/mol

reactant: O=[C:2]([C@H:1](Cl)C[C@@H]1CO1)[OH:3]
product: Cl[CH2:1]CC1CO1.O=[C:2]=[O:3]
bonds: broken C1-C2, O3-H4; formed C1-H4
barrier: 78.8 ± 0.6 kcal/mol

reactant: O=[C:2]([C@@H:1](Cl)C[C@H]1CO1)[OH:3]
product: O=[C:2]=[C:1](Cl)CC1CO1.[OH2:3]
bonds: broken C1-H4, C2-O3; formed O3-H4
barrier: 82.2 ± 0.6 kcal/mol